Calculated reactions (gas phase, no zero-point energy; relative to separate molecules)

CCO/N=C(/Cl)C#CC=N
- CCO/C(C=N)=C1N=C\1Cl: barrier 52.1 ± 2.1 kcal/mol
- C=C.N=CC#CC(Cl)N=O: barrier 64.9 ± 0.7 kcal/mol  (loss of ethylene)
- C#C/C(Cl)=N\OCC.C#N: barrier 98.1 ± 0.7 kcal/mol  (loss of hydrogen cyanide)

* * *

C=CCS.CC1NC(=O)O1
- C=CCSC(=O)NC(C)O: barrier 44.4 ± 0.7 kcal/mol
- C[C@H]1N[C@](O)(C/C=C/S)O1: barrier 49.9 ± 0.7 kcal/mol  (addition)
- C[C@H]1N[C@H](CS)CC(=O)O1: barrier 55.9 ± 0.7 kcal/mol

* * *

CSC(C)(Cl)C=N
- C/C(Cl)=C/N.C=S: barrier 46.2 ± 0.5 kcal/mol
- CC(C)(C=N)SCl: barrier 69.6 ± 0.5 kcal/mol

* * *

C=N[SiH](C)C(C)(C)N
- C[SiH]1NCNC1(C)C: barrier 46.4 ± 0.6 kcal/mol
- C=N[Si-](C)C(C)(C)[NH3+]: barrier 59.7 ± 0.6 kcal/mol  ([1,3] hydrogen shift)
- C=N[Si](C)(N)C(C)C: barrier 65.1 ± 0.6 kcal/mol
- C=N[SiH](C)C(=C)C.N: barrier 69.0 ± 0.6 kcal/mol  (loss of ammonia)
- C#N.C[SiH2]C(C)(C)N: barrier 72.4 ± 0.6 kcal/mol  (loss of hydrogen cyanide)

* * *

O=NC1=C(OC(F)=S)N2NC12
- N=C/N=C(\C#[N+][O-])OC(F)=S: barrier 16.6 ± 2.2 kcal/mol
- O=C1/C(=N\OC(F)=S)C2NN12: barrier 22.4 ± 0.8 kcal/mol  ([1,5] shift of a group)
- FC(=S)OC1=NNC2ON=C12: barrier 25.3 ± 0.8 kcal/mol  ([1,5] shift of a group)
- F[C@]12O[C@@]13C(=NOS2)[C@H]1NN13: barrier 39.3 ± 0.8 kcal/mol

* * *

C=C1C(=C)C(C)OC1=O
- CC1OC(=O)C2=C1CC2: barrier 54.6 ± 0.4 kcal/mol  (ring closure (ring of 4))
- C=CC(=C)C(=C)C(=O)O: barrier 69.9 ± 0.4 kcal/mol
- C=C1C(=O)O[C@H]2C[C@@]12C: barrier 75.0 ± 2.1 kcal/mol
- C=C1C(=O)OC/C1=C/C: barrier 78.3 ± 2.0 kcal/mol  ([3,3] sigmatropic shift)
- C=C1C(=O)OC/C1=C\C: barrier 79.5 ± 0.4 kcal/mol  ([3,3] sigmatropic shift)
- C=C(C=O)C(=C)C(C)=O: barrier 82.8 ± 0.4 kcal/mol
- C=C(C(C)=O)C(C)=C=O: barrier 88.1 ± 0.4 kcal/mol

* * *

CC(Cl)(CF)SC=O
- CC(=S)CF.O=CCl: barrier 46.6 ± 0.6 kcal/mol
- C=C(Cl)CF.OC=S: barrier 53.9 ± 0.6 kcal/mol
- C/C(Cl)=C\F.OC=S: barrier 57.2 ± 0.6 kcal/mol
- C/C(Cl)=C/F.OC=S: barrier 58.1 ± 0.6 kcal/mol
- CC(Cl)(CF)OC=S: barrier 58.7 ± 0.6 kcal/mol  ([1,3] shift of a group)
- C=C(CF)SC=O.Cl: barrier 59.2 ± 0.6 kcal/mol  (loss of hydrogen chloride)
- CC(F)(Cl)CSC=O: barrier 63.8 ± 0.6 kcal/mol

* * *

C=C1C(=C=O)CN(C)N1C=S
- C=NCC(=C=O)C(=C)/N=C\S: barrier 48.8 ± 0.8 kcal/mol
- C=NCC(=C=O)C(=C)/N=C/S: barrier 52.9 ± 0.8 kcal/mol
- C=NCC(=C=O)/C(C)=N/C=S: barrier 56.0 ± 0.9 kcal/mol
- C=C1/C(=C\[O-])C[N+](=C)N1C=S: barrier 61.4 ± 0.9 kcal/mol  ([1,5] hydrogen shift)
- CN1CC2=C3CSC(C2=O)N31: barrier 74.6 ± 2.1 kcal/mol